Partners for NC(=O)c1ccccn1: lowest computed barriers found (gas phase, no zero-point energy; relative to separate molecules; from a machine-learned potential, ±0.8 kcal/mol)

barrier and reaction energy in kcal/mol
formic acid → NC(O)(OC=O)c1ccccn1   14.4   8.2
methylborane → CBC1C=CC(C(N)=O)=NC1   17.1   -0.7
vinyl alcohol → NC(=O)[C@@]12C=C[C@@H](C=N1)C[C@@H]2O   33.1   -5.2
ethanol → CCOC(N)(O)c1ccccn1   36.8   4.2
imidazole → NC(=O)C1=N[C@@H]2C=C[C@H]1[C@H]1N=CN[C@H]12   37.7   13.1
silane → NC(=O)C1=NCC=CC1[SiH3]   43.3   1.9